Calculated relative energies of isomers, kcal/mol (gas phase, electronic energies; best shapes found; ±0.5 kcal/mol)

| isomer | energy |
|---|---|
| CC1=CCCC(C)C1=O | 0 |
| C=C1CCCC(C)=C1O | 12 |
| CC1=CCCC(C)=C1O | 13 |
| CC1=C(O)C(C)CC=C1 | 14 |
| CC1=C(O)[C@H](C)[C@@H]2C[C@H]12 | 25 |

---

| isomer | energy |
|---|---|
| CS(=O)(=O)CC(N)CN | 0 |
| CS(=O)(O)=CC(N)CN | 43 |
| CS1(=O)(O)CC(N)CN1 | 47 |
| C=S(=O)(O)CC(N)CN | 48 |
| CS1(=O)(O)CC(CN)N1 | 58 |